Isomers by computed energy, kcal/mol (gas phase, electronic energies; best shapes found; from a machine-learned potential)

isomer,energy
CS(=O)(=O)CC(CN)S(C)(=O)=O,0.0
CS(=O)(=O)C(C=S(C)(=O)O)CN,39.2 ± 0.9
C=S(=O)(O)CC(CN)S(C)(=O)=O,45.7 ± 0.8

isomer,energy
C/C=C/C(=O)N=[N+]=[N-],0.0
C/C=C/c1nnno1,12.9 ± 0.6
CC(C=C=O)N=[N+]=[N-],18.1 ± 0.6

isomer,energy
C=C([SiH3])C=N,0.0
C=C=CN[SiH3],7.3 ± 0.4
N=CC1C[SiH2]1,9.2 ± 0.3
[SiH3]C1=CNC1,19.1 ± 0.3
C=C([SiH2-])C=[NH2+],45.9 ± 2.0

isomer,energy
CO[C@H](C)C(=O)[C@](O)(Cl)CN,0.0
CO[C@@H](C)C(=O)[C@](O)(Cl)CN,2.1 ± 0.8
C=C[C@@](O)(OC)[C@](O)(Cl)CN,9.2 ± 0.8
CO[C@]1([C@](O)(Cl)CN)O[C@@H]1C,17.3 ± 0.8